Computed activation energies (gas phase, no zero-point energy; closed-shell steps only)

Reactions of CSCCS
1. C1CS1.CS; activation energy 3.10 ± 0.09 eV  (loss of methanethiol)
2. C=CS.CS; activation energy 3.14 ± 0.02 eV  (loss of methanethiol)
3. C=CSC.S; activation energy 3.19 ± 0.02 eV  (loss of hydrogen sulfide)
4. C=C.CSS; activation energy 3.68 ± 0.09 eV  (loss of ethylene)
5. C=S.CSC; activation energy 4.84 ± 0.02 eV

* * *

Reactions of O=CSC1=NNCC1F
1. F.O=CSc1cc[nH]n1; activation energy 1.96 ± 0.03 eV  (loss of hydrogen fluoride)
2. F.O=CSC1=CCN=N1; activation energy 2.97 ± 0.03 eV  (loss of hydrogen fluoride)
3. C=[NH+][N-]/C(=C/F)SC=O; activation energy 3.01 ± 0.03 eV  (ring opening)
4. OC1SC2=C(F)CNN21; activation energy 3.07 ± 0.03 eV
5. C/C(F)=C(\N=N)SC=O; activation energy 3.65 ± 0.03 eV